Calculated reactions, lowest barriers found (electronic energies, gas phase; reactants and products apart; ±0.4 kcal/mol)

From C=CCCC=O.[SiH4]
  C=CCCCO[SiH3]   energy change -41.2 kcal/mol, Ea = 35.4 kcal/mol

---

From CCC=O.[SiH4]
  CCCO[SiH3]   energy change -40.4 kcal/mol, Ea = 34.6 kcal/mol
  CCC(=O)[SiH3].[H][H]   energy change 9.8 kcal/mol, Ea = 72.8 kcal/mol